Computed reactions, easiest found (electronic energies, gas phase; reactants and products apart; machine-learned potential)

{"reactant": "C=[N+](C)[O-].COC(=O)CC=C=O", "reactions_ev": [{"product": "COC(=O)C/C=C1\\OCN(C)O1", "barrier": 0.22, "reaction_energy": -0.96, "error": 0.04, "type": "[3+2] cycloaddition"}, {"product": "C=NOC(CC=C=O)(OC)OC", "barrier": 3.04, "reaction_energy": 0.22, "error": 0.04}]}


{"reactant": "O=C=CCCl", "reactions_ev": [{"product": "C=CC(=O)Cl", "barrier": 1.52, "reaction_energy": -0.48, "error": 0.02, "type": "[1,3] shift of a group"}, {"product": "C=C=C=O.Cl", "barrier": 2.03, "reaction_energy": 1.45, "error": 0.02, "type": "loss of hydrogen chloride"}, {"product": "O=C/C=C/Cl", "barrier": 2.93, "reaction_energy": -0.05, "error": 0.02, "type": "[1,3] hydrogen shift"}, {"product": "O=C1CC1Cl", "barrier": 3.47, "reaction_energy": 1.03, "error": 0.02}, {"product": "OC#CCCl", "barrier": 4.05, "reaction_energy": 1.37, "error": 0.02}]}